Computed activation energies (electronic energies, gas phase; relative to the pair in contact; from a machine-learned potential, ±0.4 kcal/mol)

reactant: [N-]=C=[N:1]C[CH3:2].[NH3:3]
product: N#C[NH:1]C[CH2-:2].[NH3:3]
bonds: broken C2-H4, N3-H5; formed N1-H5, H4-N3
barrier: 44.5 kcal/mol